Easiest reactions found, calculated (gas phase, electronic energies; products apart; closed-shell steps only; from a machine-learned potential)

C=C=C1CCCC1=O

| product | barrier (kJ/mol) | reaction energy (kJ/mol) |
|---|---|---|
| C#CC1=C(O)CCC1 | 176 ± 2 | +30 ± 1 |
| C=C=C1CCC=C1O | 314 ± 2 | +35 ± 1 |

---

O=C(/C=C(\O)CO)C[N+](=O)[O-]

| product | barrier (kJ/mol) | reaction energy (kJ/mol) |
|---|---|---|
| C=[N+]([O-])OC(=O)/C=C(\O)CO | 231 ± 3 | +45 ± 3 |
| O=C(/C=C(\O)CO)/C=[N+](\[O-])O | 254 ± 3 | +36 ± 3 |
| O=NOCC(=O)/C=C(\O)CO | 281 ± 3 | +3 ± 3 |
| O=C(/C=C(\O)CO)/C=[N+](/[O-])O | 284 ± 3 | +47 ± 3 |
| CO.O=C=CC(=O)C[N+](=O)[O-] | 426 ± 3 | +118 ± 3 |

---

C=C(C)C(=C=CC)CS

| product | barrier (kJ/mol) | reaction energy (kJ/mol) |
|---|---|---|
| C=C(C)C#CCC.C=S | 176 ± 3 | +117 ± 3 |
| C/C=C1/SCC1=C(C)C | 187 ± 10 | -59 ± 3 |
| C=C/C=C(/CS)C(=C)C | 303 ± 3 | -47 ± 3 |

---

C#CCCNP

| product | barrier (kJ/mol) | reaction energy (kJ/mol) |
|---|---|---|
| C=C=C.C=NP | 217 ± 2 | +106 ± 2 |
| C#CC=C.NP | 278 ± 2 | +70 ± 2 |
| C=C=CCNP | 287 ± 2 | -3 ± 2 |

---

O=C(/C=C(\O)C1CC1)CO

| product | barrier (kJ/mol) | reaction energy (kJ/mol) |
|---|---|---|
| O=C(/C=C(\O)CO)C1CC1 | 19 ± 2 | +7 ± 2 |
| C=CC/C(O)=C/C(=O)CO | 262 ± 9 | -20 ± 2 |
| CO.O=C=CC(=O)C1CC1 | 278 ± 2 | +114 ± 2 |
| O=C1COC(O)(C2CC2)C1 | 325 ± 2 | -1 ± 2 |

---

COC/C(O)=C\C(=O)CN

| product | barrier (kJ/mol) | reaction energy (kJ/mol) |
|---|---|---|
| C=C(O)CC(=O)CN.C=O | 245 ± 3 | +58 ± 3 |
| COC/C(O)=C\C(O)=C/N | 271 ± 3 | +66 ± 3 |
| C=N.COCC(O)C=C=O | 317 ± 3 | +155 ± 3 |
| COC.NCC(=O)C=C=O | 392 ± 3 | +83 ± 3 |

---

CS(=O)/C(O)=C/C(=O)CB(O)O

| product | barrier (kJ/mol) | reaction energy (kJ/mol) |
|---|---|---|
| CS(=O)C(=O)/C=C(\O)CB(O)O | 12 ± 4 | -7 ± 4 |
| C[SH]=O.O=C=CC(=O)CB(O)O | 255 ± 4 | +115 ± 4 |
| C[S+](O)C(=O)/C=C(\O)C=[B-](O)O | 272 ± 4 | +71 ± 4 |
| CS(=O)C(O)C1OB(O)CC1=O | 366 ± 4 | +42 ± 4 |

---

C=NOC(C)(CC)NCF

| product | barrier (kJ/mol) | reaction energy (kJ/mol) |
|---|---|---|
| C=NOC(C)(CC)N=C.F | 193 ± 3 | +66 ± 3 |
| CC/C(C)=N/CF.CN=O | 224 ± 3 | +135 ± 3 |
| CC/C(C)=N\CF.CN=O | 228 ± 3 | +138 ± 3 |
| C/C=C(\C)NCF.CN=O | 230 ± 3 | +136 ± 3 |
| C=C(CC)NCF.CN=O | 233 ± 3 | +136 ± 3 |